Computed activation energies (electronic energies, gas phase; relative to separate molecules; from a machine-learned potential)

reactant: C[C:2]#C/C=[CH:1]/CCl.C[SH:3]
product: C[CH:2]=C=C[CH:1](CCl)[S:3]C
bonds: broken S3–H4; formed C1–S3, C2–H4
barrier: 38 ± 1 kcal/mol

reactant: C[C:2]#C/C=[CH:1]/CCl.C[SH:3]
product: C[C:2](=C=C[CH2:1]CCl)[S:3]C
bonds: broken S3–H4; formed C1–H4, C2–S3
barrier: 40 ± 1 kcal/mol

reactant: C[SH:3].ClC/C=C\[CH2:1][Cl:2]
product: C[S:3][CH2:1]/C=C\CCl.[ClH:2]
bonds: broken C1–Cl2, S3–H4; formed C1–S3, Cl2–H4
barrier: 49 ± 1 kcal/mol

reactant: C[SH:3].F/C=C\[CH2:1][Cl:2]
product: C[S:3][CH2:1]/C=C\F.[ClH:2]
bonds: broken C1–Cl2, S3–H4; formed C1–S3, Cl2–H4
barrier: 47 ± 1 kcal/mol

reactant: C[SH:3].F/[CH:1]=[CH:2]\CCl
product: C[S:3][CH:1](F)[CH2:2]CCl
bonds: broken S3–H4; formed C1–S3, C2–H4
barrier: 48 ± 1 kcal/mol

reactant: C[SH:3].F/[CH:1]=[CH:2]\CCl
product: C[S:3][CH:2](CCl)[CH2:1]F
bonds: broken S3–H4; formed C1–H4, C2–S3
barrier: 51 ± 1 kcal/mol

reactant: C[SH:3].ClC/[CH:2]=[CH:1]\c1ccc(Cl)cc1
product: C[S:3][CH:2](CCl)[CH2:1]c1ccc(Cl)cc1
bonds: broken S3–H4; formed C1–H4, C2–S3
barrier: 47 ± 1 kcal/mol

reactant: C[C:1](C/C=C/CCl)=[O:2].C[SH:3]
product: C[C:1](C/C=C/CCl)([OH:2])[S:3]C
bonds: broken S3–H4; formed C1–S3, O2–H4
barrier: 38 ± 1 kcal/mol

reactant: CC(=O)C/[CH:1]=[CH:2]/CCl.C[SH:3]
product: CC(=O)C[CH:1]([CH2:2]CCl)[S:3]C
bonds: broken S3–H4; formed C1–S3, C2–H4
barrier: 53 ± 2 kcal/mol

reactant: C[SH:3].OCC/[CH:1]=[CH:2]/CCl
product: C[S:3][CH:2](CCl)[CH2:1]CCO
bonds: broken S3–H4; formed C1–H4, C2–S3
barrier: 43 ± 1 kcal/mol

reactant: CO[C:1](/C=C/CCl)=[O:2].C[SH:3]
product: CO[C:1](/C=C/CCl)([OH:2])[S:3]C
bonds: broken S3–H4; formed C1–S3, O2–H4
barrier: 39 ± 1 kcal/mol

reactant: COC(=O)/[CH:1]=[CH:2]/CCl.C[SH:3]
product: COC(=O)[CH:1]([CH2:2]CCl)[S:3]C
bonds: broken S3–H4; formed C1–S3, C2–H4
barrier: 46 ± 1 kcal/mol

reactant: COC(=O)/[CH:1]=[CH:2]/CCl.C[SH:3]
product: COC(=O)[CH2:1][CH:2](CCl)[S:3]C
bonds: broken S3–H4; formed C1–H4, C2–S3
barrier: 49 ± 1 kcal/mol

reactant: COC(/C=[CH:1]/CCl)=[O:2].S[CH3:3]
product: CO/C(=C/[CH:1](CCl)[CH2:3]S)[OH:2]
bonds: broken C3–H4; formed C1–C3, O2–H4
barrier: 57 ± 1 kcal/mol

reactant: C[SH:3].OC/[CH:1]=[CH:2]\CCl
product: C[S:3][CH:2](CCl)[CH2:1]CO
bonds: broken S3–H4; formed C1–H4, C2–S3
barrier: 45 ± 1 kcal/mol